Calculated relative energies of isomers, kJ/mol (gas phase, no zero-point energy; best shapes found; machine-learned potential, ±2 kJ/mol)

C=C1CNB(C)P1C  0
CB1NCC12CP2C  82
CB=NCC1CP1C  94
C/P=C/C1CNB1C  100
CBC1(C=N)CP1C  181
C[BH-]1[NH+]=CC12CP2C  184
C=BNCC1CP1C  201
C=[NH+]/[B-](C)=C1/CP1C  225